Computed reactions, easiest found (gas phase, no zero-point energy; relative to the pair in contact; products in contact; ±0.8 kcal/mol)

Reactions of C=[N+]([O-])[O-].[N-]=[N+]=NCC1CCC1
  [O-]N([O-])CN=[N+]=NCC1CCC1   Ea = 19.2 kcal/mol   energy change -8.1 kcal/mol  (addition)
  O=[N+]([O-])CCC1CCC1.[N-]=[N+]=[N-]   Ea = 47.5 kcal/mol   energy change -29.0 kcal/mol  (substitution at carbon)
  C=CCCCC[N+](=O)[O-].[N-]=[N+]=[N-]   Ea = 68.7 kcal/mol   energy change -25.4 kcal/mol